[1,4] shift of a group, calculated barrier and reaction energy (electronic energies, gas phase; closed-shell steps only; from a machine-learned potential, ±3 kJ/mol)

barrier, reaction energy in kJ/mol
CSCC[N+](C)(C)[O-] → CN(C)CCS(C)=O: 207, -121
C=C(OC)C(N)=C(C)C → C=C([O-])C(=[NH2+])C(C)(C)C: 281, 40
CP(C)CC[N+](C)(C)[O-] → CN(C)CCP(C)(C)=O: 115, -326
C=C(S)C1[BH-](CN)[S+]1C → CCC(=[SH+])C1S[BH-]1CN: 276, -31
CS(=O)CC[N+](C)(C)[O-] → CN(C)CCS(C)(=O)=O: 155, -230
OC[N+]#CB(O)O → [C-]#[N+]C[OH+]B(O)O: 208, 72